Computed reactions and barriers (electronic energies, gas phase; relative to the pair in contact; products in contact; machine-learned potential, ±0.7 kcal/mol)

C[C:3](Br)=[O:4].C[CH:1]=[N+:2](C)C>>C[C@@H:1]1[N+:2](C)(C)[C@:3](C)(Br)[O:4]1
formed C1–O4, N2–C3
Ea = 51.0 kcal/mol   ΔE = +26.1 kcal/mol

CC=[N+](C)[CH3:1].C[C:2](Br)=[O:3]>>C/C=[N+](/C)[CH2:1][C:2](C)(Br)[OH:3]
broken C1–H4; formed C1–C2, H4–O3
Ea = 84.0 kcal/mol   ΔE = +2.2 kcal/mol

C=[N+]([O-])[O-:3].CC(=O)[O:1][C:2](C)=O>>C=[N+]([O-])[O:3][C:2](C)=O.CC(=O)[O-:1]
broken O1–C2; formed C2–O3
Ea = 10.3 kcal/mol   ΔE = -6.4 kcal/mol

CC(=O)OC(=O)[CH3:1].[O-][N+]([O-])=[CH2:2]>>CC(=O)OC([O-])=[CH2:1].O=[N+]([O-])[CH3:2]
broken C1–H3; formed H3–C2
Ea = 19.2 kcal/mol   ΔE = +3.6 kcal/mol